Computed activation energies (gas phase, no zero-point energy; relative to separate molecules; ±0.8 kcal/mol)

C=NC(=O)N=N.OP1#CC=N1
- N=NC(=O)N1CC12C1N=P12O: barrier -1.3 kcal/mol